Easiest reactions found, calculated (electronic energies, gas phase; products apart; from a machine-learned potential, ±0.03 eV)

**N=C=C(CN)C(S)C(N)N**
* C=C(C#N)C(S)C(N)N.N, Ea = 1.44 eV; ΔE = -0.53 eV
* N[C][C@]1(CN)S[C@@H]1C(N)N, Ea = 1.46 eV; ΔE = 0.81 eV
* N=C[C@]1(CN)S[C@@H]1C(N)N, Ea = 1.73 eV; ΔE = -0.52 eV
* N=C1[NH2+][C@H](N)[C@H]([S-])[C@H]1CN, Ea = 1.90 eV; ΔE = -0.26 eV
* C=N.NC#CC(S)C(N)N, Ea = 2.24 eV; ΔE = 1.50 eV
* N.N=C=C(CN)C(S)C=N, Ea = 2.44 eV; ΔE = 0.72 eV
* N=C/C(=C/S)CN.N=CN, Ea = 2.54 eV; ΔE = 0.18 eV